Lowest calculated barriers found (gas phase, no zero-point energy; products apart; closed-shell steps only)

Reactions of C=C(C)C(=C=C=O)OCC

| product | barrier (kcal/mol) | reaction energy (kcal/mol) | kind |
|---|---|---|---|
| C=C.C=C(C)C(=O)C=C=O | 46.6 ± 0.4 | 2.7 ± 0.4 | loss of ethylene |
| C=C(C)C#CC=O.CC=O | 57.3 ± 0.4 | 22.3 ± 0.4 | loss of acetaldehyde |
| C=C.C=C(C)C(O)=C=C=O | 70.1 ± 0.4 | 18.8 ± 0.4 | loss of ethylene |
| CC(C)=C1OCCC1=C=O | 70.5 ± 2.0 | -16.1 ± 0.4 |  |


Reactions of C=C(OC#CC)C(CC)NC

| product | barrier (kcal/mol) | reaction energy (kcal/mol) | kind |
|---|---|---|---|
| C#CC(CC)NC.CC=C=O | 48.0 ± 0.8 | 4.2 ± 0.8 |  |
| C=N.CC#CO/C(C)=C\CC | 57.1 ± 0.8 | 17.1 ± 0.8 |  |
| C=C(C(C)=C=O)C(CC)NC | 59.2 ± 0.8 | -39.2 ± 0.8 | [1,3] shift of a group |
| CC#CCC(=O)C(CC)NC | 63.9 ± 2.1 | -26.9 ± 0.8 | [1,3] shift of a group |


Reactions of NOCN1CCC1

| product | barrier (kcal/mol) | reaction energy (kcal/mol) | kind |
|---|---|---|---|
| C=NCCCON | 73.8 ± 0.5 | -8.1 ± 0.5 |  |